Calculated relative energies of isomers, eV (gas phase, no zero-point energy; best shapes found; from a machine-learned potential, ±0.019 eV)

isomer,energy
C=C/C(N)=C/CNN=C,0.00
C[C@H]1C(=N)[C@@H]2CN2N1C,0.22
C=NN1CC1/C(N)=C/C,0.48

---

isomer,energy
O=COPCF,0.00
O=CC(F)PO,0.24
O[C@H]1OP[C@@H]1F,0.69